Calculated relative energies of isomers, kJ/mol (gas phase, no zero-point energy; best shapes found; from a machine-learned potential)

C[C@@H]1C[C@@H]2CN1CN2  0
CC1CC=NCN1C  5 ± 2
CC(C)N1CC=NC1  9 ± 2
C=N[C@H]1CN[C@H](C)C1  16 ± 2
CC1C=CCN1CN  19 ± 2
C=CCC1CNCN1  40 ± 2
C=NC(C)C/C=N\C  72 ± 2
C[C@@H]1C[C@@H]2[CH-]N1C[NH2+]2  276 ± 2

CC/C(C)=N/C1CCOC1=N  0
CC/C(C)=N\C1=C(N)OCC1  28 ± 3
C=C(CC)NC1=C(N)OCC1  55 ± 3
C=C(CC)NC(=C=N)CCO  161 ± 3

C=C1PCSC1F  0
F[C@@]12C[C@@H]1SCP2  57 ± 2
C=P[C@@]1(F)C[C@@H]1S  128 ± 2

FC(F)CC1C[NH2+]1  0
C[NH2+]/C=C/C(F)F  17 ± 2
FC[C@@H](F)[C@H]1C[NH2+]1  56 ± 2
NCCC[C+](F)F  148 ± 2

C=C1CCC(=O)C(=O)O1  0
O=C=C1CCC(=O)CO1  104 ± 2
O=C=C1CC=C(O)CO1  139 ± 2
O=C=C1CCC(O)=CO1  143 ± 2
O=C=C=CCC(=O)CO  155 ± 2

C=N/C=C\[SiH2]C  0
CN=C=C[SiH2]C  1 ± 2
CNC#C[SiH2]C  45 ± 2
C/N=C/C=[SiH]/C  59 ± 2

C/C=C1\CNCC1O  0
C=NCC(C=O)CC  19 ± 2
C=NC/C(=C/O)CC  50 ± 2
CCC1(C=O)CN1C  68 ± 2

C/C=C\C(=O)P  0
C=CCC(=O)P  9 ± 2
C=C/C=C(/O)P  31 ± 2
O[C@@]12CC[C@@H]1P2  69 ± 2
OC1(P)C=CC1  92 ± 2
P[C@@]12CC[C@@H]1O2  125 ± 2

CC1=CC(Cl)N[SiH2]1  0
CC1=C(Cl)CN[SiH2]1  8 ± 2
C=C(Cl)C(=C)[SiH2]N  53 ± 2
CC1=C(Cl)C[NH2+][SiH-]1  147 ± 2
C/C=C(\Cl)CN=[SiH2]  205 ± 2

CC(=O)C1=NC1CO  0
C=C(O)C1=NC1CO  24 ± 2
C[C@@]1(O)OC[C@@H]2N=C21  74 ± 2
CC(=O)OCC1[C]N1  79 ± 2